Computed activation energies (electronic energies, gas phase; closed-shell steps only; machine-learned potential)

From C=C(C)[C@@]1(C)CN=C[C@@H]1[SiH3]
1. C=C(C)C1(C)C=CN=C1.[SiH4]; Ea = 240 ± 3 kJ/mol
2. CC1=C(C)CN(/C=C\[SiH3])C1; Ea = 282 ± 3 kJ/mol  ([3,3] sigmatropic shift)


From CC(N)(C=O)NCF
1. C=NC(C)(N)C=O.F; Ea = 180 ± 2 kJ/mol  (loss of hydrogen fluoride)
2. C[C@@]1(NCF)N[C@H]1O; Ea = 249 ± 2 kJ/mol


From CCC/C(=C\O)C(C)CC
1. C/C=C(\CO)CCC.C=C; Ea = 262 ± 2 kJ/mol  (loss of ethylene)
2. C=C(C=O)C(C)CC.CC; Ea = 274 ± 2 kJ/mol  (loss of ethane)
3. CC[C@@H](C)[C@H]1CCC[C@H]1O; Ea = 441 ± 2 kJ/mol


From COC1(C#N)CON=C=C1C
1. C=O.CO/C(C#N)=C(\C)C#N; Ea = 6 ± 3 kJ/mol  (retro-[4+2] cycloaddition)


From O=C[C@@H]1[C@@H]2C=C[C@@]1(O)C2
1. OC1=C[C@H]2OC=C[C@H]2C1; Ea = 81 ± 2 kJ/mol  ([3,3] sigmatropic shift)
2. O=C[C@@H]1[C@@H]2C=C(O)C[C@H]12; Ea = 101 ± 2 kJ/mol  ([1,3] shift of a group)
3. O=C1C=CC(/C=C/O)C1; Ea = 121 ± 2 kJ/mol


From CS/C(C)=C(/C)SS
1. CS/C(C)=C(/C)[SH]=S; Ea = 184 ± 2 kJ/mol  ([1,2] hydrogen shift)
2. CSC(C)(S)C(C)=S; Ea = 223 ± 9 kJ/mol  ([1,3] shift of a group)
3. CSC(C)C(C)=S=S; Ea = 234 ± 9 kJ/mol  ([1,4] hydrogen shift)
4. C/C=C(\C)SS.C=S; Ea = 307 ± 9 kJ/mol